Dissociation, calculated barrier and reaction energy (gas phase, electronic energies; products in contact; closed-shell steps only; machine-learned potential)

barrier, reaction energy in kcal/mol
CN/C(C#N)=C(/C#N)ON=S>>CN/C(C#N)=C(\[O-])C#N.N#[S+]  4.9 ± 2.2  -8.6 ± 2.1
C=[O+]CO>>C=O.C=[OH+]  13.0 ± 0.2  +0.6 ± 0.2
O=C1CSCON1OBr>>O=C1CSCO[N+]1=O.[Br-]  15.6 ± 2.1  +15.0 ± 2.1
CC1(C)CCC1(N)Br>>CC1(C)CCC1=[NH2+].[Br-]  19.9 ± 0.6  +9.2 ± 0.6
C=C(C)N(C)SNC>>C=C(C)[N-]C.C[NH+]=S  45.1 ± 2.1  +39.1 ± 2.1
C=C(C)/C(=C/O)OC(C)N>>C=C(C)/C([O-])=C/O.CC=[NH2+]  51.5 ± 2.1  +50.1 ± 2.1
C=C(SC)N(C)C(C)(C)Cl>>C=C=[N+](C)C(C)(C)Cl.C[S-]  78.3 ± 2.1  +77.6 ± 2.1